Isomers by computed energy, kcal/mol (gas phase, no zero-point energy; best shapes found)

C[C@H]1C[C@]2(Cl)O[C@H]1CS2  0.0
C/C(=C/C(=O)Cl)CCS  0.6 ± 0.6
CC(/C=C/S)CC(=O)Cl  3.8 ± 0.6
C[C@@H]1[C@H](CS)[C@@H]1C(=O)Cl  9.1 ± 0.6
C[C@H]1C=C(Cl)O[C@H]1CS  13.6 ± 0.6

CC(=C=CN)C=O  0.0
COCC#CC=N  26.8 ± 0.5
COC=C=C=CN  30.6 ± 0.5
C[NH2+]C=C=C=C[O-]  54.5 ± 0.5
C[OH+]C=C=C=C[NH-]  92.6 ± 0.5

CCO/C(C)=C/C(O)=S  0.0
CCOC(C)(S)C=C=O  16.7 ± 0.7
CCOC1(C)C=C(O)S1  20.1 ± 0.6

CC1(N)CNC(=O)C1  0.0
CC(=N)CNC(C)=O  7.1 ± 0.6
CNC(=O)CC(C)=N  9.6 ± 0.6
CC1(N)CN=C(O)C1  11.9 ± 0.6
CC1(CN)CC(=O)N1  18.5 ± 0.6
C=C(O)NCC(C)=N  34.2 ± 0.6
C=C(N)CNC(=C)O  38.6 ± 0.6
C[C@]12CN[C@](O)(C1)N2  40.3 ± 0.6

C#CC1=C(O)CCC1  0.0
C#CC1(C(C)=O)CC1  13.9 ± 0.3
C#CC1(C(=C)O)CC1  29.6 ± 0.3

C=C(C)OC/C(C=O)=N/O  0.0
C[C@]12C[C@H](O1)C(NO)=CO2  9.0 ± 0.7
C=C(C)O/C=C(\C=O)NO  9.1 ± 0.7
C=C1COCC(NO)=CO1  18.5 ± 0.7

COC(/C=C(/C)[O-])[N+](=O)[O-]  0.0
C/C([O-])=C/C1OCON1O  3.7 ± 0.7
[CH2-][OH+]C(/C=C(/C)[O-])[N+](=O)[O-]  72.0 ± 0.7

CC[C@H]1P=C(CF)[C@@]1(C)Br  0.0
CC[C@H]1P[C@]2(CF)C[C@]12Br  11.4 ± 0.7
CC[C@H](Br)[C@]12C[C@@]1(CF)P2  20.8 ± 0.7

CC1N=NCOC1=O  0.0
CC1=C(O)OCN=N1  13.0 ± 0.6
C[C@H]1N2N=CO[C@@]12O  21.2 ± 0.6
CC(C=O)/N=N\C=O  24.0 ± 0.6

CC1CCC=C1[SiH3]  0.0
CCC=C=C(C)[SiH3]  26.0 ± 0.5
CC#CC([SiH3])CC  27.6 ± 0.5